Easiest reactions found, calculated (gas phase, no zero-point energy; relative to separate molecules; products apart, ions in contact; machine-learned potential)

Reactant: O=[N+]([O-])/C=C\S
Product: O=[N+](O)/C=C\[S-]
Barrier: 32 ± 2 kJ/mol
Reaction energy: 19 ± 2 kJ/mol

Reactant: O=[N+]([O-])/C=C\S
Product: [O-]N1C=C[SH+]O1
Barrier: 256 ± 2 kJ/mol
Reaction energy: 252 ± 2 kJ/mol

Reactant: O=[N+]([O-])/C=C\S
Product: O=NO/C=C\S
Barrier: 269 ± 2 kJ/mol
Reaction energy: 4 ± 2 kJ/mol

---

Reactant: CS.O=[N+]([O-])/C=C\C(F)(F)F
Product: CS/C=C\C(F)(F)F.O=NO
Barrier: 162 ± 3 kJ/mol
Reaction energy: -66 ± 3 kJ/mol

Reactant: CS.O=[N+]([O-])/C=C\C(F)(F)F
Product: C=[SH+].[O-]N(O)/C=C\C(F)(F)F
Barrier: 177 ± 9 kJ/mol
Reaction energy: 175 ± 9 kJ/mol

---

Reactant: [CH2+]c1ccc(CN)cc1
Product: C=C1C=CC2(C=C1)C[NH2+]2
Barrier: 37 ± 3 kJ/mol
Reaction energy: 36 ± 3 kJ/mol

Reactant: [CH2+]c1ccc(CN)cc1
Product: C=N.[CH2+]c1ccccc1
Barrier: 301 ± 9 kJ/mol
Reaction energy: 90 ± 3 kJ/mol

Reactant: [CH2+]c1ccc(CN)cc1
Product: NC[C+]1C=C[C@@]23C[C@H]2[C@@H]13
Barrier: 335 ± 3 kJ/mol
Reaction energy: 208 ± 3 kJ/mol

---

Reactant: CC/C=C/N=N.CCC(C)ON
Product: CC[C@@H](/C=N\N)NO[C@@H](C)CC
Barrier: 97 ± 4 kJ/mol
Reaction energy: -94 ± 4 kJ/mol

Reactant: CC/C=C/N=N.CCC(C)ON
Product: CC[C@@H](/C=N\N)C[C@@H](CC)ON
Barrier: 180 ± 4 kJ/mol
Reaction energy: -89 ± 4 kJ/mol

Reactant: CC/C=C/N=N.CCC(C)ON
Product: CC[C@@H](/C=N\N)[C@@H](C)[C@@H](C)ON
Barrier: 182 ± 4 kJ/mol
Reaction energy: -94 ± 4 kJ/mol